Isomers by computed energy, kcal/mol (gas phase, electronic energies; best shapes found; ±0.3 kcal/mol)

| isomer | energy |
|---|---|
| C[SiH2]N=C=S | 0.0 |
| C[SiH2]SC#N | 15.5 |
| [SiH3]CN=C=S | 42.0 |
| S=CN1C[SiH2]1 | 54.1 |
| [SiH3]SC1=NC1 | 62.9 |
| [SiH3]CC1=NS1 | 71.8 |
| [SiH3]C1N=C1S | 78.8 |

| isomer | energy |
|---|---|
| CO[C@H](C(=O)O)[C@@H]1CCCO1 | 0.0 |
| CO[C@@H]1C(=O)OCCC[C@@H]1O | 3.3 |
| C=CC[C@H](O)[C@H](OC)C(=O)O | 9.1 |
| C=CC[C@@H]1OC(O)(O)[C@H]1OC | 28.2 |